Calculated reaction energies (electronic energies, gas phase; reactants and products apart; closed-shell steps only; ±0.03 eV)

From CC(C)[C@@H]1[OH+][BH2-][C@H]1C

| product | reaction energy (eV) |
|---|---|
| BO.C/C=C/C(C)C | -0.79 |

From C=CC1CB1N.CO/C(N)=N/N

| product | reaction energy (eV) |
|---|---|
| CO/C(=N/N)NCCC1CB1N | -0.83 |

From C/C=C(/C)C(=S)C=O

| product | reaction energy (eV) |
|---|---|
| C=C/C(C)=C(\S)C=O | -0.17 |
| CC1=C(C=O)SC1C | -0.08 |
| CC/C(C)=C1/SC1=O | 0.05 |
| C=CC(C)=C=S.C=O | 1.34 |

From N#Cc1ccc(C/[O+]=C(\O)C[SiH3])cc1

| product | reaction energy (eV) |
|---|---|
| C/C(O[SiH3])=[O+]/Cc1ccc(C#N)cc1 | -0.94 |